Calculated start, saddle point and product (electronic energies, gas phase; from a machine-learned potential, ±0.5 kcal/mol)

ON1[SiH2]C1S → ON([SiH3])C=S

Reactant (Å):
O 0.86 -1.81 0.51
N 0.03 -0.86 -0.16
Si 0.71 0.49 -1.02
C -0.16 0.41 0.60
S -1.80 0.85 1.14
H 0.24 -2.53 0.70
H 0.08 0.82 -2.31
H 2.15 0.74 -0.97
H 0.54 0.51 1.43
H -2.30 1.17 -0.05

Transition state (Å), 29.4 kcal/mol above it:
O 0.69 -1.82 0.16
N 0.25 -0.46 -0.06
Si 0.52 0.57 -1.39
C -0.07 0.27 1.04
S -1.64 0.95 1.45
H -0.12 -2.27 0.45
H 0.35 -0.14 -2.67
H 1.83 1.25 -1.31
H 0.49 0.03 1.94
H -1.96 1.42 0.25

Product (Å), at -31.6 kcal/mol:
O 0.89 -1.61 0.18
N 0.14 -0.41 0.24
Si 0.12 0.72 -1.14
C -0.32 -0.07 1.45
S -1.05 1.38 1.70
H 0.30 -2.25 -0.25
H 0.75 -0.10 -2.19
H 0.93 1.91 -0.84
H -0.16 -0.82 2.22
H -1.26 1.05 -1.50

Changing bonds at start, saddle and product (Å; atoms numbered as listed): Si3–C4 1.84, 2.51, 2.74; S5–H10 1.34, 1.33, 3.23; Si3–H10 3.23, 3.09, 1.47


C=CN(C)C(F)CO → C=CN(C)/C=C/O.F (loss of hydrogen fluoride)

Reactant (Å):
C -0.20 -2.47 -0.70
C -0.50 -1.22 -0.35
N 0.34 -0.34 0.33
C 1.71 -0.78 0.53
C 0.13 1.04 0.21
F 0.52 1.51 -1.08
C -1.28 1.53 0.41
O -1.32 2.94 0.37
H 0.76 -2.93 -0.52
H -0.95 -3.07 -1.19
H -1.48 -0.82 -0.58
H 1.72 -1.69 1.12
H 2.21 -0.97 -0.43
H 2.25 -0.01 1.07
H 0.79 1.56 0.90
H -1.63 1.23 1.39
H -1.95 1.11 -0.35
H -0.96 3.21 -0.48

Transition state (Å), 46.3 kcal/mol above it:
C -0.44 -2.45 0.07
C -0.40 -1.19 -0.35
N 0.55 -0.26 0.19
C 1.96 -0.64 0.16
C 0.19 0.96 0.41
F -0.49 0.92 -2.08
C -1.20 1.45 0.38
O -1.28 2.71 1.01
H 0.20 -2.83 0.86
H -1.14 -3.14 -0.38
H -0.96 -0.73 -1.17
H 2.11 -1.50 0.80
H 2.22 -0.88 -0.87
H 2.56 0.19 0.51
H 0.97 1.67 0.65
H -1.87 0.75 0.88
H -1.39 1.45 -0.72
H -1.43 3.37 0.32

Product (Å), at 11.8 kcal/mol:
C -0.26 -2.49 -0.28
C -0.32 -1.16 -0.43
N 0.66 -0.26 -0.05
C 1.89 -0.77 0.50
C 0.28 1.03 0.35
F -1.25 1.86 -2.30
C -0.96 1.40 0.71
O -1.21 2.70 1.04
H 0.56 -2.99 0.22
H -1.04 -3.10 -0.70
H -1.16 -0.71 -0.93
H 1.74 -1.23 1.49
H 2.30 -1.52 -0.17
H 2.60 0.05 0.61
H 1.08 1.76 0.37
H -1.78 0.70 0.78
H -0.83 1.72 -1.50
H -2.15 2.87 0.95

Bond lengths, start to saddle to product (Å; atoms in order): C5–F6 1.42, 2.59, 3.18; C7–H17 1.09, 1.11, 2.23; F6–H17 2.61, 1.72, 0.93


C1[Br+][C@H]1[C@@H]1CO1 → BrCC1C=[O+]C1

Reactant (Å):
C 0.34 -0.51 -0.73
C -0.91 -0.05 -1.30
C 0.86 0.08 0.51
C -0.05 0.12 1.68
O 0.22 1.28 0.90
Br 0.54 0.81 -2.36
H 0.77 -1.44 -1.08
H -1.45 0.73 -0.78
H -1.46 -0.71 -1.96
H 1.93 0.02 0.68
H 0.40 0.10 2.66
H -1.06 -0.27 1.59

Transition state (Å), 15.2 kcal/mol above it:
C 0.42 -0.36 -0.33
C -0.65 0.12 -1.27
C 1.09 0.46 0.58
C -0.34 -0.15 1.31
O 0.22 1.17 1.31
Br 0.26 0.48 -2.93
H 0.92 -1.28 -0.61
H -1.12 1.04 -0.93
H -1.40 -0.65 -1.45
H 2.10 0.31 0.96
H 0.01 -0.79 2.12
H -1.39 -0.18 1.06

Product (Å), at -16.3 kcal/mol:
C 0.22 -0.39 -0.08
C -0.58 0.02 -1.31
C 1.12 0.63 0.49
C -0.45 -0.29 1.31
O 0.62 0.74 1.64
Br 0.64 0.32 -2.77
H 0.74 -1.33 -0.26
H -1.13 0.94 -1.15
H -1.27 -0.77 -1.59
H 1.97 1.22 0.18
H -0.34 -1.13 1.99
H -1.42 0.19 1.38

Changing bonds at start, saddle and product (Å; atoms numbered as listed): C1–Br6 2.11, 2.73, 2.81; C3–C4 1.48, 1.71, 2.00; C1–C4 2.52, 1.82, 1.55